[1,6] hydrogen shift, calculated barrier and reaction energy (gas phase, electronic energies; closed-shell steps only)

(barrier, reaction energy; kcal/mol)
- CC(=O)CCC(=O)[O-] → C=C([O-])CCC(=O)O: 17.6 ± 0.3, 14.6 ± 0.3
- CC(=O)OCC(=O)[O-] → C=C([O-])OCC(=O)O: 23.4 ± 0.3, 19.6 ± 0.3
- CC(=O)NCC(=O)[O-] → C=C([O-])NCC(=O)O: 34.2 ± 0.6, 31.6 ± 0.6
- O=CSN(O)C(=O)O → O=C([O-])N(O)/[S+]=C\O: 34.7 ± 0.6, 30.4 ± 0.6
- CC#CCC(=O)[O-] → [CH2-]C#CCC(=O)O: 36.2 ± 0.3, 26.1 ± 0.3
- CON(SC=N)C(C)=O → C=C([O-])N(OC)SC=[NH2+]: 43.0 ± 0.7, 42.7 ± 0.7
- C=C/C(F)=C\OCF → C/C=C(/F)[CH-]/[O+]=C/F: 50.2 ± 0.6, 46.9 ± 0.6
- CC(=N)C(C)=C=NO → C/C(N)=C(\C)C#[N+][O-]: 53.2 ± 0.6, -6.8 ± 0.6
- C=CCCC(=O)[O-] → [CH-]=CCCC(=O)O: 58.6 ± 0.3, 48.0 ± 0.3
- C=CC/C=C(\O)C(=O)C#N → C=C/C=C/C(O)=C(\[O-])C#[NH+]: 73.3 ± 0.7, 51.3 ± 2.1